Isomers, calculated energies in kcal/mol (electronic energies, gas phase; best shapes found; machine-learned potential, ±0.6 kcal/mol)

| isomer | energy |
|---|---|
| CC(=O)Cc1ccc(CO)s1 | 0.0 |
| C=C(O)Cc1ccc(CO)s1 | 11.5 |
| O=C1CC2(C=CC(CO)S2)C1 | 23.0 |
| C=C1CC2=CC[C-](CO)[S+]2O1 | 62.3 |

---

| isomer | energy |
|---|---|
| C[C@@H]1C=CC[C@](C)(Cl)O1 | 0.0 |
| CC(=O)CC/C=C\CCl | 4.0 |
| C[C@]1(Cl)CC[C@H]2C[C@H]2O1 | 12.4 |
| C/C(Cl)=C/C[C@H]1C[C@H]1O | 25.0 |
| C=C(Cl)CC[C@H]1C[C@H]1O | 26.8 |
| CC(O)(Cl)CCC1C=C1 | 46.9 |

---

| isomer | energy |
|---|---|
| CC1=C(CCl)[C@H](C)C[C@@H]1C | 0.0 |
| CC1=C(CCl)[C@H](C)[C@@H](C)C1 | 0.3 |
| C[C@H]1C[C@H]2C[C@@]2(CCl)[C@@H]1C | 12.0 |

---

| isomer | energy |
|---|---|
| Cc1cccs1 | 0.0 |
| C=C1C=CCS1 | 16.5 |
| C=C/C=C\C=S | 34.1 |
| C=C=CC(C)=S | 43.8 |
| CC=C=CC=S | 46.3 |
| C=C=C/C=C\S | 50.5 |
| CC1=CC[C]S1 | 57.6 |
| CC1=[SH]#CC=C1 | 82.3 |